Calculated relative energies of isomers, kcal/mol (gas phase, no zero-point energy; best shapes found; from a machine-learned potential, ±0.6 kcal/mol)

| isomer | energy |
|---|---|
| CC(CC=O)C(=N)S | 0.0 |
| CC1CCONC1=S | 27.7 |
| CC1CCON=C1S | 30.3 |
| C=CC(C)/C(S)=N\O | 40.2 |
| C=C[C@H](C)[C@H](S)N=O | 57.7 |
| C=C[C@H](C)[C@@H](S)N=O | 58.6 |